Computed reactions, easiest found (gas phase, no zero-point energy; reactants and products apart; closed-shell steps only; from a machine-learned potential)

CCCOC(=O)C(C)=S

| product | barrier (kcal/mol) | reaction energy (kcal/mol) |
|---|---|---|
| C=C1SC1(O)OCCC | 49.4 ± 0.6 | +32.7 ± 0.6 |
| C=CC.CC(=S)C(=O)O | 52.8 ± 0.6 | +14.3 ± 0.6 |
| CCCOC1(C)SC1=O | 53.4 ± 0.6 | +17.2 ± 0.7 |
| C=C(S)C(=O)OCCC | 60.3 ± 0.7 | -0.7 ± 0.6 |

O=C1OCNC1(O)Br

| product | barrier (kcal/mol) | reaction energy (kcal/mol) |
|---|---|---|
| Br.O=C1NCOC1=O | 15.8 ± 0.6 | +2.1 ± 0.6 |
| Br.O=C1OCN=C1O | 19.0 ± 0.6 | +5.4 ± 0.6 |
| NCOC(=O)C(=O)Br | 45.2 ± 0.6 | +3.7 ± 0.6 |
| O.O=C1OCN=C1Br | 65.6 ± 0.6 | +10.8 ± 0.6 |

[O+]#C[B-]1=CCC1

| product | barrier (kcal/mol) | reaction energy (kcal/mol) |
|---|---|---|
| C#[B-]C#[O+].C=C | 67.1 ± 2.0 | +41.6 ± 0.4 |

CCC(C)(F)C[SiH2]C

| product | barrier (kcal/mol) | reaction energy (kcal/mol) |
|---|---|---|
| C=C(C)CC.C[SiH2]F | 29.7 ± 0.6 | -17.1 ± 0.6 |
| CC/C(C)=C/[SiH2]C.F | 54.0 ± 0.6 | +16.1 ± 0.6 |
| C[SiH2]C[C@@H](C)[C@H](C)F | 129.0 ± 0.6 | +3.3 ± 0.6 |

C=C(N)/C(F)=N/CC

| product | barrier (kcal/mol) | reaction energy (kcal/mol) |
|---|---|---|
| CC/N=C(\F)C(C)=N | 69.2 ± 0.6 | -1.3 ± 0.6 |
| [CH-]=C([NH3+])/C(F)=N/CC | 77.1 ± 0.6 | +69.7 ± 0.6 |
| C=C.C=C(N)C(=N)F | 77.3 ± 0.6 | +24.7 ± 0.6 |

C[C@@H]1CCSC[C@@H]1N

| product | barrier (kcal/mol) | reaction energy (kcal/mol) |
|---|---|---|
| CC1C=CSCC1.N | 72.4 ± 0.6 | +14.3 ± 0.6 |
| CSCCC(C)C=N | 101.7 ± 0.6 | +18.3 ± 0.6 |
| CCCCSCC=N | 102.7 ± 0.6 | +19.7 ± 0.6 |

C/C=C\B=O.CC(N)(P)CS

| product | barrier (kcal/mol) | reaction energy (kcal/mol) |
|---|---|---|
| C/C=C\BOPC(C)(N)CS | 48.9 ± 0.8 | -9.6 ± 0.8 |

C=C=C(N)OC.NP1C=NC1=O

| product | barrier (kcal/mol) | reaction energy (kcal/mol) |
|---|---|---|
| C=C(C(=N)OC)C1NC(=O)P1N | 0.7 ± 0.8 | -64.7 ± 0.8 |